Computed reactions, easiest found (gas phase, no zero-point energy; ±3 kJ/mol)

Reactant: C/C=C\[S+](C)OC(C)=O
Product: CS[C@@H]1OC(C)=[O+][C@@H]1C
Reaction energy: -76 kJ/mol
Barrier: 128 kJ/mol